Computed activation energies (electronic energies, gas phase; relative to separate molecules; machine-learned potential)

CCOP1CC1.NNC(=O)S

| product | barrier (kJ/mol) |
|---|---|
| CCOP(CC)SC(=O)NN | 117 ± 3 |
| CCOP1CCC(S)(NN)O1 | 226 ± 3 |


O=C1[C@@H]2CC[C@@]1(CF)C2

| product | barrier (kJ/mol) |
|---|---|
| C=CCCC(=C=O)CF | 169 ± 3 |
| C=C(CF)CCC=C=O | 172 ± 3 |
| CC1CC/C(=C\F)C1=O | 270 ± 9 |
| O=C1C[C@@]2(F)CC[C@@H]1C2 | 304 ± 3 |
| O=CC1(CF)CC=CC1 | 333 ± 3 |